Calculated reactions, lowest barriers found (gas phase, electronic energies; products apart, ions in contact; closed-shell steps only)

reactant: O/N=C/S
product: ONC=S
barrier: 34 ± 1 kcal/mol
reaction energy: 1 ± 1 kcal/mol

reactant: O/N=C/S
product: N#CS.O
barrier: 58 ± 1 kcal/mol
reaction energy: -28 ± 1 kcal/mol


reactant: O/N=C/c1ccco1
product: N#Cc1ccco1.O
barrier: 61 ± 1 kcal/mol
reaction energy: -28 ± 1 kcal/mol

reactant: O/N=C/c1ccco1
product: O=NCc1ccco1
barrier: 76 ± 1 kcal/mol
reaction energy: 18 ± 1 kcal/mol


reactant: O/N=C\c1cccs1
product: O=N/C=C1\CC=CS1
barrier: 45 ± 1 kcal/mol
reaction energy: 31 ± 1 kcal/mol

reactant: O/N=C\c1cccs1
product: [O-]/N=C\C1C=CC=[S+]1
barrier: 53 ± 1 kcal/mol
reaction energy: 52 ± 2 kcal/mol

reactant: O/N=C\c1cccs1
product: ON[C]c1cccs1
barrier: 74 ± 1 kcal/mol
reaction energy: 38 ± 1 kcal/mol

reactant: O/N=C\c1cccs1
product: N=C(O)c1cccs1
barrier: 89 ± 1 kcal/mol
reaction energy: -38 ± 1 kcal/mol


reactant: O/N=C\c1ccc(Cl)cc1
product: O=N/C=C1/C=CC(Cl)=CC1
barrier: 51 ± 1 kcal/mol
reaction energy: 41 ± 2 kcal/mol


reactant: O/N=C/OC(F)(F)F
product: N#COC(F)(F)F.O
barrier: 64 ± 1 kcal/mol
reaction energy: -16 ± 1 kcal/mol

reactant: O/N=C/OC(F)(F)F
product: O=CN(O)C(F)(F)F
barrier: 69 ± 1 kcal/mol
reaction energy: -7 ± 1 kcal/mol

reactant: O/N=C/OC(F)(F)F
product: O/N=C/F.O=C(F)F
barrier: 75 ± 1 kcal/mol
reaction energy: 10 ± 1 kcal/mol

reactant: O/N=C/OC(F)(F)F
product: O=NCOC(F)(F)F
barrier: 76 ± 1 kcal/mol
reaction energy: 15 ± 1 kcal/mol

reactant: O/N=C/OC(F)(F)F
product: O/C=N/OC(F)(F)F
barrier: 83 ± 1 kcal/mol
reaction energy: -7 ± 1 kcal/mol


reactant: O/N=C/c1ccc(C(F)(F)F)cc1
product: [O-]/[NH+]=C/c1ccc(C(F)(F)F)cc1
barrier: 57 ± 1 kcal/mol
reaction energy: 13 ± 1 kcal/mol

reactant: O/N=C/c1ccc(C(F)(F)F)cc1
product: N#Cc1ccc(C(F)(F)F)cc1.O
barrier: 63 ± 1 kcal/mol
reaction energy: -29 ± 1 kcal/mol

reactant: O/N=C/c1ccc(C(F)(F)F)cc1
product: O=NCc1ccc(C(F)(F)F)cc1
barrier: 76 ± 1 kcal/mol
reaction energy: 19 ± 1 kcal/mol

reactant: O/N=C/c1ccc(C(F)(F)F)cc1
product: O=N/C=C1\C=CC(C(F)(F)F)=CC1
barrier: 103 ± 1 kcal/mol
reaction energy: 43 ± 1 kcal/mol

reactant: O/N=C/c1ccc(C(F)(F)F)cc1
product: O/N=C/C1=C=CC(C(F)(F)F)=CC1
barrier: 118 ± 1 kcal/mol
reaction energy: 76 ± 1 kcal/mol


reactant: O=C/C=N\O
product: C#N.O.[C-]#[O+]
barrier: 55 ± 1 kcal/mol
reaction energy: -30 ± 1 kcal/mol

reactant: O=C/C=N\O
product: O=C=CN=O.[H][H]
barrier: 67 ± 1 kcal/mol
reaction energy: 44 ± 1 kcal/mol

reactant: O=C/C=N\O
product: O=CCN=O
barrier: 69 ± 1 kcal/mol
reaction energy: 16 ± 1 kcal/mol

reactant: O=C/C=N\O
product: OC=C=NO
barrier: 72 ± 1 kcal/mol
reaction energy: 26 ± 1 kcal/mol

reactant: O=C/C=N\O
product: [O-]C=C=[NH+]O
barrier: 77 ± 1 kcal/mol
reaction energy: 35 ± 1 kcal/mol


reactant: O=[N+]([O-])/C=N/O
product: C#N.O=[N+]=O.[OH-]
barrier: 56 ± 2 kcal/mol
reaction energy: 41 ± 2 kcal/mol

reactant: O=[N+]([O-])/C=N/O
product: O=NO/C=N/O
barrier: 57 ± 1 kcal/mol
reaction energy: -5 ± 1 kcal/mol

reactant: O=[N+]([O-])/C=N/O
product: O=[NH+]C=[N+]([O-])[O-]
barrier: 59 ± 1 kcal/mol
reaction energy: 7 ± 1 kcal/mol


reactant: Cc1ccc(/C=N\O)cc1
product: CC1=CC/C(=C\N=O)C=C1
barrier: 49 ± 1 kcal/mol
reaction energy: 40 ± 2 kcal/mol

reactant: Cc1ccc(/C=N\O)cc1
product: Cc1ccc([C]NO)cc1
barrier: 76 ± 1 kcal/mol
reaction energy: 39 ± 1 kcal/mol


reactant: O/N=C\C1CC1
product: CC/C=C/N=O
barrier: 55 ± 1 kcal/mol
reaction energy: 6 ± 1 kcal/mol

reactant: O/N=C\C1CC1
product: CC/C=C\N=O
barrier: 60 ± 1 kcal/mol
reaction energy: 7 ± 1 kcal/mol

reactant: O/N=C\C1CC1
product: [NH+]#CC1CC1.[OH-]
barrier: 76 ± 1 kcal/mol
reaction energy: 41 ± 1 kcal/mol


reactant: CC(=O)N/C=N\O
product: CC1(O)NC=NO1
barrier: 34 ± 1 kcal/mol
reaction energy: 0 ± 1 kcal/mol


reactant: CS(=O)/C=N\O
product: [CH2-][S+](O)/C=N\O
barrier: 51 ± 1 kcal/mol
reaction energy: 29 ± 1 kcal/mol

reactant: CS(=O)/C=N\O
product: C.O=NC=S=O
barrier: 57 ± 1 kcal/mol
reaction energy: 27 ± 2 kcal/mol